Computed reactant, transition state and product (gas phase, electronic energies; ±0.6 kcal/mol)

CCCC1CC(=O)CP1C → C=PC(CCC)CC(=C)O

Reactant (Å):
C 1.0 1.8 2.4
C 1.7 0.6 1.6
C 1.4 0.6 0.1
C -0.1 0.5 -0.3
C -0.4 0.5 -1.8
C -1.6 -0.4 -2.0
O -2.0 -0.6 -3.2
C -2.3 -0.8 -0.8
P -1.0 -1.0 0.5
C 0.0 -2.3 -0.2
H 1.2 2.7 1.9
H 1.3 1.8 3.4
H -0.1 1.7 2.3
H 2.7 0.7 1.7
H 1.4 -0.3 2.0
H 1.9 -0.2 -0.4
H 1.8 1.6 -0.3
H -0.7 1.4 0.2
H 0.5 -0.0 -2.3
H -0.5 1.4 -2.2
H -3.0 -0.0 -0.4
H -2.9 -1.7 -0.9
H 0.2 -2.2 -1.3
H -0.5 -3.3 -0.1
H 1.0 -2.4 0.3

Transition state (Å), 55 kcal/mol above it:
C 1.2 1.6 2.4
C 1.8 0.5 1.5
C 1.4 0.6 0.1
C -0.1 0.5 -0.2
C -0.5 0.7 -1.7
C -1.5 -0.4 -1.9
O -1.1 -1.5 -2.5
C -2.6 -0.5 -1.0
P -1.0 -1.1 0.5
C -0.1 -2.3 -0.2
H 1.4 2.6 2.0
H 1.6 1.5 3.4
H 0.1 1.5 2.5
H 2.9 0.6 1.6
H 1.5 -0.5 1.9
H 1.9 -0.2 -0.5
H 1.7 1.6 -0.3
H -0.6 1.3 0.4
H 0.3 0.5 -2.3
H -0.9 1.7 -1.9
H -3.0 0.3 -0.5
H -3.2 -1.4 -1.1
H -0.7 -2.1 -1.7
H -0.3 -3.3 0.1
H 0.9 -2.1 -0.7

Product (Å), at 38 kcal/mol:
C 0.7 1.5 2.7
C 1.7 0.7 1.8
C 1.3 0.7 0.3
C -0.1 0.0 0.1
C -0.4 0.1 -1.4
C -1.8 -0.3 -1.8
O -2.1 -1.6 -1.7
C -2.7 0.6 -2.3
P -0.1 -1.7 0.8
C 0.8 -2.6 -0.2
H 0.5 2.5 2.3
H 1.1 1.6 3.7
H -0.2 0.9 2.8
H 2.7 1.2 1.9
H 1.9 -0.3 2.2
H 2.1 0.1 -0.2
H 1.3 1.7 -0.1
H -0.8 0.6 0.6
H 0.3 -0.5 -2.0
H -0.2 1.1 -1.8
H -2.4 1.6 -2.4
H -3.7 0.2 -2.5
H -1.4 -2.1 -1.4
H 1.0 -3.7 0.0
H 1.3 -2.2 -1.1

Bond lengths, start to saddle to product (Å; atoms in order): C8-P9 1.85, 2.29, 4.60; C10-H23 1.09, 1.66, 2.52; O7-H23 3.29, 1.06, 0.96


N[C@@H]1[C@@H]2C=C(F)[C@H]12 → N=CC1C=C(F)C1

Reactant (Å):
N 1.2 0.5 -1.3
C -0.1 -0.1 -1.1
C -1.0 0.4 -0.1
C -0.3 0.8 1.2
C 0.1 -0.5 1.4
F 1.0 -1.1 2.2
C -0.5 -1.0 0.1
H 1.9 -0.2 -1.6
H 1.6 0.9 -0.4
H -0.5 -0.4 -2.0
H -2.1 0.6 -0.3
H -0.1 1.7 1.7
H -1.1 -1.9 -0.1

Transition state (Å), 29 kcal/mol above it:
N 1.1 0.7 -1.3
C -0.1 0.1 -1.3
C -0.9 0.3 -0.1
C 0.1 0.7 1.0
C 0.1 -0.6 1.4
F 0.7 -1.2 2.4
C -0.7 -1.2 0.4
H 1.8 0.4 -1.9
H 1.2 0.9 -0.2
H -0.4 -0.5 -2.2
H -1.9 0.7 -0.2
H -0.0 1.6 1.6
H -1.0 -2.1 0.0

Product (Å), at -22 kcal/mol:
N 1.2 0.8 -1.7
C 0.1 0.2 -1.5
C -0.6 0.1 -0.2
C 0.2 0.7 1.0
C 0.1 -0.7 1.5
F 0.5 -1.2 2.6
C -0.6 -1.2 0.5
H 1.5 0.7 -2.7
H 1.2 1.0 0.8
H -0.4 -0.4 -2.3
H -1.6 0.6 -0.3
H -0.3 1.4 1.6
H -1.0 -2.2 0.2

Bond lengths, start to saddle to product (Å; atoms in order): N1-H9 1.01, 1.14, 2.46; C2-C7 1.54, 2.25, 2.55; C4-H9 2.52, 1.67, 1.09


C=CSC(=C=N)OCC → C/C=[S+]\[C-](C#N)OCC ([1,6] hydrogen shift)

Reactant (Å):
C 0.9 2.3 -1.0
C -0.3 2.6 -0.5
S -1.1 1.6 0.6
C -0.0 0.3 1.0
C 0.6 0.3 2.1
N 1.1 0.3 3.2
O 0.2 -0.7 0.1
C -0.9 -1.6 -0.1
C -0.5 -2.6 -1.2
H 1.5 1.4 -0.8
H 1.4 3.0 -1.7
H -0.8 3.4 -0.8
H 2.0 0.7 3.3
H -1.1 -2.1 0.8
H -1.8 -1.0 -0.4
H -1.4 -3.3 -1.3
H -0.3 -2.1 -2.1
H 0.3 -3.2 -0.9

Transition state (Å), 26 kcal/mol above it:
C 1.5 2.6 -0.0
C 0.1 2.7 -0.1
S -1.0 1.4 -0.1
C 0.0 0.0 0.4
C 0.9 0.4 1.4
N 1.5 1.1 2.1
O 0.0 -1.2 -0.2
C -1.2 -1.8 -0.2
C -1.1 -3.2 -0.9
H 2.0 1.7 -0.5
H 2.1 3.5 -0.1
H -0.3 3.6 0.1
H 1.8 2.0 1.2
H -1.5 -2.0 0.9
H -2.0 -1.2 -0.7
H -2.0 -3.7 -0.9
H -0.7 -3.0 -1.9
H -0.3 -3.8 -0.4

Product (Å), at 6 kcal/mol:
C 1.5 2.8 0.0
C 0.0 2.6 0.2
S -0.8 1.2 0.2
C 0.2 -0.1 0.6
C 1.4 0.1 1.3
N 2.3 0.4 2.0
O 0.1 -1.4 0.1
C -1.2 -1.7 -0.3
C -1.2 -3.2 -0.8
H 1.9 2.0 -0.6
H 1.7 3.7 -0.4
H -0.6 3.4 0.4
H 2.0 2.7 1.0
H -1.9 -1.6 0.5
H -1.5 -1.1 -1.2
H -2.2 -3.5 -1.1
H -0.5 -3.3 -1.6
H -0.9 -3.8 0.1

Bond lengths, start to saddle to product (Å; atoms in order): N6-H13 1.02, 1.30, 2.57; C1-H13 4.77, 1.39, 1.09